Loss of formaldehyde, calculated reaction energy and barrier (gas phase, no zero-point energy; products apart; closed-shell steps only; from a machine-learned potential)

reaction energy, barrier in kJ/mol
- C#CC(CCOC)(OC)OC → C=C=C(CCOC)OC.C=O: 45 ± 2, 187 ± 2
- COC(N)/C=C(\C)C=O → C=O.CC(C=O)/C=C/N: 70 ± 3, 192 ± 3
- COC1(C)CCS/C1=C\Cl → C=O.CC1=C(CCl)SCC1: 53 ± 3, 216 ± 3
- COC(C)(OC)C(C)=O → C=O.CO/C(C)=C(\C)O: 117 ± 2, 244 ± 2
- COC(CC(F)F)(OC)c1cccs1 → C=O.CO/C(CC(F)F)=C1/CC=CS1: 134 ± 4, 259 ± 4
- COC(C)(OC)c1ccc(F)cc1 → C=O.CO/C(C)=C1\C=CC(F)=CC1: 198 ± 4, 275 ± 4
- COC(CCCl)(OC)c1ccc(N)cc1 → C=O.CO/C(CCCl)=C1/C=CC(N)=CC1: 189 ± 4, 287 ± 4
- COC(=O)C(C)(OC)OC → C=O.COC(=O)C(C)OC: 60 ± 2, 333 ± 9
- C=NC(C)(CN(N)CO)ON → C=NC(C)(CNN)ON.C=O: 84 ± 3, 347 ± 3
- COCCC(OC)(OC)C1CC1 → C=O.CCC(OC)(OC)C1CC1: 27 ± 2, 363 ± 2
- COCC(C)(OC)OC → C=O.COC(C)(C)OC: 24 ± 2, 388 ± 9
- COC(C)(F)OC → C=O.COC(C)F: 86 ± 2, 399 ± 2
- COC(F)(CCCl)OC → C=O.COC(F)CCCl: 84 ± 3, 413 ± 3
- CC[C@@H](CO)O[C@H](C)O → C=O.CCCOC(C)O: 97 ± 2, 424 ± 2